Calculated relative energies of isomers, kcal/mol (gas phase, no zero-point energy; best shapes found; machine-learned potential)

C[C@H]1[C@H](Br)[C@@H](C=C=N)[C@H]1C=O < C[C@H]1[C@H](Br)[C@@H](C#CN)[C@H]1C=O < C[C@H]1C(Br)=C[C@H]1[C@@H](O)C=C=N < C[C@H]1[C@H](Br)[C@H]2C(=C=N)[C@H](O)[C@@H]12
0.0, 11.7 ± 0.8, 13.5 ± 0.8, 17.5 ± 0.8

CCC(=O)C(=O)C=O < CCC(=O)C(O)=C=O < CCC(=O)C1=COO1 < CCC1=C(C=O)OO1
0.0, 1.6 ± 0.3, 76.7 ± 0.3, 77.2 ± 0.3

COc1ccc(CCl)[nH]1 < COC1=NC(CCl)C=C1 < COC1C=CC(CCl)=N1 < ClC[C@H]1C=C[C@]2(CO2)N1
0.0, 4.8 ± 0.6, 16.4 ± 0.6, 24.6 ± 0.6

CC(=O)OC(C)NC=O < C[C@H]1OC(=O)N[C@H](C)O1 < C[C@H]1OC(O)=N[C@H](C)O1 < C[C@@H](O)O[C@@H](C)N=C=O < C=COC(C)OC(=N)O
0.0, 4.9 ± 0.6, 14.9 ± 0.6, 15.8 ± 0.6, 34.1 ± 0.6

FC(=S)C1=NSCC1 < FC12SCCC1=NS2 < FC1=C(N=S)CCS1
0.0, 22.5 ± 2.1, 24.2 ± 2.1

CCc1ccc(N)[nH]1 < CCC1C=CC(N)=N1 < CCC1C=CC(=N)N1 < CCC1=NC(N)C=C1 < C/C=C1/C=CC(N)N1 < CCc1cc[c-]([NH3+])n1 < CCC1=CC=C([NH-])[NH2+]1
0.0, 4.4 ± 0.6, 6.8 ± 0.6, 13.0 ± 0.6, 16.9 ± 0.6, 36.6 ± 0.6, 49.0 ± 0.6

CBN(C)/C=C(\Cl)OCOC < BN(C)C/C=C(\Cl)OCOC < COCO/C(Cl)=C/[N+]1(C)[BH2-]C1 < COC[OH+]/C(Cl)=[C-]/[N+]1(C)[BH2-]C1
0.0, 8.3 ± 0.8, 40.6 ± 0.8, 115.6 ± 0.8

C=C1C=CSN1C < C=N/C(C)=C\C=S < C/N=C1\CC1C=S < C/N=C1\C\C1=C\S < C=N[C@]12C[C@H]1[C@H]2S
0.0, 2.0 ± 0.5, 26.5 ± 0.5, 34.7 ± 0.5, 35.5 ± 0.5

C=C(Br)c1ccoc1C(=O)F < C=C=C(C(=C)Br)C(=O)C(=O)F < C#C/C(C(=O)C(=O)F)=C(\C)Br < C#C/C(C(=C)Br)=C(\O)C(=O)F < C[C@]1(Br)O[C@]2(F)C=C=C1C2=O < C[C@]1(Br)C2=C=CO[C@@]21C(=O)F
0.0, 33.1 ± 0.8, 34.6 ± 0.8, 38.7 ± 0.8, 94.6 ± 0.8, 101.3 ± 0.8

C/N=C/C1(C)CS1 < CN=C=C(C)CS < C[NH+]=C=C(C)C[S-] < C[N+]#CC(C)C[S-]
0.0, 13.4 ± 0.5, 46.9 ± 0.5, 50.1 ± 0.5